Addition, calculated (gas phase, no zero-point energy; relative to separate molecules; closed-shell steps only)

barrier, reaction energy in kcal/mol
CC1=C(CBr)ON1.S/C=C/CS | CC1=C(CBr)ON1C(S)CCS | 47 ± 2 | -25 ± 1
C/C=C/C(=O)P.C=C(OC)SC | C=C(OC)SCC(C)/C=C(\O)P | 51 ± 1 | -8 ± 1
C=N/C(C)=C\S.NNC(N)=S | C=N[C@@H](C)[C@@H](S)SC(=N)NN | 34 ± 1 | -4 ± 1
O=C/C=C\CS.[SiH3]CC1=CN1 | O=CC[C@@H](CS)[C@@H]1N=C1C[SiH3] | 1 ± 1 | -60 ± 1
NCC(F)SF.ONC/C=C/Br | ONC[C@@H](CBr)NC[C@H](F)SF | 56 ± 1 | -17 ± 1
C/C(Cl)=C(/N)Br.CC(F)C(N)=O | C[C@@H](F)[C@@](N)(O)[C@@](C)(Cl)C(=N)Br | 29 ± 1 | 2 ± 1
C#CO/C=N/C.N=CCC1=CN1 | C/N=C/O/C=C/C1N=C1CC=N | 13 ± 1 | -87 ± 1
CC(O)/C=N/O.O=C=NC12CN1O2 | C/C(O)=C\N(O)/C(O)=N\C12CN1O2 | 44 ± 1 | 1 ± 1